Calculated relative energies of isomers, kJ/mol (gas phase, electronic energies; best shapes found)

| isomer | energy |
|---|---|
| C[C@@H]1CO[C@@H](C=O)O1 | 0 |
| CC1CO/C(=C/O)O1 | 22 ± 1 |
| C=CCOC(O)C=O | 40 ± 1 |
| CC(C=O)O/C=C\O | 42 ± 1 |
| C[C@@H]1CO[C@H]2O[C@H]2O1 | 48 ± 1 |
| C[C@]12CO[C@H](O1)[C@@H]2O | 64 ± 1 |

| isomer | energy |
|---|---|
| CCCSC(C)(CN)SC | 0 |
| CCCSC(CN)CSC | 16 ± 3 |
| CCCNCC(C)(S)SC | 24 ± 3 |

| isomer | energy |
|---|---|
| CC/C=C/C(C)=C(/C)CC | 0 |
| CC/C=C\C(C)=C(/C)CC | 9 ± 2 |
| CC[C@@H]1C=C(C)[C@]1(C)CC | 34 ± 2 |

| isomer | energy |
|---|---|
| NC1=NNCC(S)S1 | 0 |
| N=C1NNCC(S)S1 | 30 ± 2 |
| NC(=S)NNCC=S | 36 ± 2 |
| N/C(S)=N/NCC=S | 78 ± 2 |
| N=C=NNCC(S)S | 120 ± 2 |

| isomer | energy |
|---|---|
| C=C(N=O)C(CN=C=O)NC | 0 |
| CN[C@@H]1[C@H]2C(=N)OC[C@@]12N=O | 61 ± 3 |
| C/N=C/C/C(COC#N)=[NH+]/[O-] | 62 ± 3 |
| CN[C@@H]1C[C@]1(COC#N)N=O | 130 ± 3 |

| isomer | energy |
|---|---|
| CC1NSC=C1CC=O | 0 |
| C[C@H]1N2[C@H](O)C[C@]12C=S | 111 ± 3 |
| C[C@H]1N2[C@H](O)C[C@@]12C=S | 118 ± 3 |
| C[C@@H]1C2=CSN1[C@H](O)C2 | 195 ± 3 |

| isomer | energy |
|---|---|
| CC/C=N/CC#N | 0 |
| CCC1=NCC1=N | 76 ± 2 |
| C=NC(=C=N)CC | 116 ± 2 |

| isomer | energy |
|---|---|
| C/C=C1\CC(C)CO1 | 0 |
| C=C(CC)O/C=C/C | 69 ± 1 |
| C=C[C@@H]1O[C@@]1(C)CC | 85 ± 1 |

| isomer | energy |
|---|---|
| CC(=O)/C=C(\[O-])Cc1ccncc1 | 0 |
| C/C(C=O)=C(\[O-])Cc1ccncc1 | 7 ± 4 |
| C=C([O-])CC(=O)Cc1ccncc1 | 69 ± 4 |
| CC(=O)[C@@H]1C(=O)CC2=C[CH-]N=C[C@H]21 | 186 ± 4 |
| CC(=O)C1C(=O)CC12C=C[N-]C=C2 | 193 ± 4 |

| isomer | energy |
|---|---|
| C/C(C=N)=C(/Cl)CC(C)N | 0 |
| C/C(=C/N)C(C)(Cl)CC=N | 2 ± 3 |
| C[C@@H](C=N)[C@]1(Cl)C[C@H](N)C1 | 26 ± 3 |
| C/C(=C/N)[C@]1(Cl)C[C@H](N)C1 | 28 ± 3 |